Isomers, calculated energies in kcal/mol (electronic energies, gas phase; best shapes found)

isomer,energy
C[C@@H]1CNC[C@H](O)S[C@H]1C,0.0
C[C@H](S)[C@H](C)CNCC=O,10.3 ± 0.7
C=NC[C@H](O)S[C@@H](C)CC,14.4 ± 0.7

---

isomer,energy
C=NN1CNSC1=O,0.0
C[N-]N1CN=[S+]C1=O,40.8 ± 2.1
[CH]NN1CNSC1=O,41.2 ± 0.6

---

isomer,energy
CC(=O)c1cnn[nH]1,0.0
O=CCc1cnn[nH]1,8.1 ± 0.6
O=C/C=C1\CN=NN1,25.7 ± 0.6
c1n[nH]nc1C1CO1,27.4 ± 0.6
c1nn[nH]c1C1CO1,31.2 ± 0.6
C1=NN=N[C@@H]1[C@@H]1CO1,57.2 ± 0.6

---

isomer,energy
Sn1nccn1,0.0
Sn1ccnn1,5.6 ± 0.4
[S-]n1ccn[nH+]1,8.3 ± 0.4
[S-][NH+]1C=CN=N1,46.4 ± 0.4

---

isomer,energy
C/C(=C/S)CN,0.0
CC(C=S)CN,0.7 ± 0.4
C=C(CN)CS,1.5 ± 0.4
CC1(CS)CN1,9.2 ± 0.4
CC([C]S)CN,47.2 ± 0.4

---

isomer,energy
N[C@@]12C[C@@H]1[C@@H](F)C=NO2,0.0
N=C1C[C@@H]1[C@@H](F)/C=N\O,19.5 ± 0.6
NC1=C[C@@H]1[C@@H](F)/C=N\O,29.0 ± 0.7
N=C1C[C@@H]1[C@@H](F)CN=O,32.2 ± 0.6
NC1=C[C@@H]1[C@@H](F)CN=O,43.2 ± 0.6

---

isomer,energy
CC1=C(F)C(Cl)OC1,0.0
C=C(C)C(F)(Cl)C=O,4.2 ± 0.6
CC1(Cl)COC=C1F,4.9 ± 0.6

---

isomer,energy
CC1N=C1C(=O)O,0.0
CC=[N+]=C=C([O-])O,5.4 ± 0.5
CC(C#N)O[C]O,15.4 ± 0.5
C=CN=C=C(O)O,26.7 ± 0.5
CC1=NC1=C(O)O,31.6 ± 0.6

---

isomer,energy
C/C=C1/C(C)=C[C@@H](O)O[C@@H]1C,0.0
C/C=C(/C(C)=C\C=O)C(C)O,8.9 ± 0.5
CC[C@]12C[C@H]1O[C@H](O)C=C2C,13.6 ± 0.5

---

isomer,energy
OCC1=CPOC(F)CC1,0.0
O=CCC/C(=C\PF)CO,1.9 ± 0.7
OCC1=CPC(OF)CC1,84.4 ± 0.7